[1,4] hydrogen shift: 12 computed examples (gas phase, electronic energies; closed-shell steps only; machine-learned potential)

(barrier, reaction energy; kcal/mol)
C=C1CC(=C)N(C(C)C)C1 | C=C1[CH-][N+](C(C)C)=C(C)C1 | 79.5 ± 0.7 | +24.1 ± 0.7
CC1CS/C1=C\O | CC1C[SH+]/C1=C\[O-] | 43.9 ± 0.5 | +39.8 ± 0.5
C#COCC(C)C=C | C=[C-]/[O+]=C\C(C)C=C | 66.5 ± 0.3 | +38.0 ± 0.4
C=C(CSCF)NN | C/C(CSCF)=[NH+]/[NH-] | 74.1 ± 0.6 | +9.9 ± 0.6
C=C([O-])C1CO1 | CC(=O)C1[CH-]O1 | 44.5 ± 0.2 | +25.0 ± 0.2
C=CC(S)(C=N)CC=O | C=CC(S)(C=[NH2+])/C=C\[O-] | 39.5 ± 0.7 | +37.5 ± 0.6
C=C1CC=C(Cl)CN1 | CC1=[NH+][CH-]C(Cl)=CC1 | 71.9 ± 0.6 | +17.6 ± 0.6
COC(Br)/C(C)=C(\O)C#N | COC(Br)/C(C)=C(\[O-])C#[NH+] | 83.4 ± 0.7 | +50.1 ± 0.7
Cc1c(Cl)sncc1=N | C=C1C(N)=C[N-][S+]=C1Cl | 64.5 ± 0.6 | +19.7 ± 0.6
CC(C(=O)F)=[N+]([O-])[O-] | C=C(C(=O)F)N([O-])O | 46.1 ± 0.6 | +36.4 ± 0.6
CCC(=O)SC#CN(O)C=O | CCC(=O)SC=C=[N+]([O-])C=O | 57.3 ± 0.8 | +14.3 ± 0.8
CNC1(C=S)C=CCO1 | CNC1(C[S-])C=CC=[O+]1 | 49.5 ± 0.6 | +29.7 ± 2.1